Addition, calculated (electronic energies, gas phase; relative to separate molecules; closed-shell steps only; machine-learned potential)

barrier, reaction energy in kJ/mol
NC(F)=C=C=O.OC[SiH2]O → NC(F)=C=C(O)O[SiH2]CO: 203 ± 3, 12 ± 3
C=CC(=C)OC.CC(=O)/C=C\C=O → C=C=C(CC(CC=O)C(C)=O)OC: 151 ± 2, -35 ± 2
N#CCCN.O → N=C(O)CCN: 237 ± 2, -36 ± 2
CN.CN=[N+]=[N-] → C/N=[N+](/[NH-])NC: 289 ± 2, 102 ± 2
CP(C)/C=C/C=O.[SiH4] → CP(C)/C=C/CO[SiH3]: 161 ± 2, -154 ± 2
C=[O+][O-].NCC=O → NC(C=O)COO: 83 ± 2, -220 ± 2
CP(C)/C=C/C=O.NN → CP(C)CC(C=O)NN: 200 ± 3, -70 ± 3
Br.O=C/C=C/c1ccncc1 → OC(Br)/C=C/c1ccncc1: 61 ± 3, -38 ± 3
C=C/C=C/OC.CCN → C/C=C\[C@H](OC)[C@H](C)N: 217 ± 9, -90 ± 3
C=C/C=C/OC.NC/C=C/C=O → C/C=C\C(NC/C=C/C=O)OC: 246 ± 4, -66 ± 4